Computed reactions, easiest found (gas phase, no zero-point energy; reactants and products apart; closed-shell steps only)

# NC(N)(CCO)OCO

| product | barrier (kcal/mol) | reaction energy (kcal/mol) | kind |
|---|---|---|---|
| C=O.NC(N)(O)CCO | 52.1 ± 0.6 | 17.8 ± 0.6 | loss of formaldehyde |
| N.N=C(CCO)OCO | 56.8 ± 0.6 | 10.0 ± 0.6 | loss of ammonia |
| C=CC(N)(N)OCO.O | 78.2 ± 0.6 | 14.4 ± 0.6 | loss of water |

* * *

# B/C=C/NC.C1OCSS1

| product | barrier (kcal/mol) | reaction energy (kcal/mol) | kind |
|---|---|---|---|
| CN/C=C/BSCOCS | 48.5 ± 0.8 | -35.7 ± 0.7 |  |

* * *

# CN1N[SiH]1CC(C)(C)Cl

| product | barrier (kcal/mol) | reaction energy (kcal/mol) | kind |
|---|---|---|---|
| C=N[SiH](N)CC(C)(C)Cl | 43.1 ± 2.1 | -51.4 ± 0.6 |  |
| CN1[NH2+][Si-]1CC(C)(C)Cl | 44.9 ± 0.6 | 11.5 ± 0.7 | [1,2] hydrogen shift |
| CC(C)=C[SiH]1NN1C.Cl | 48.8 ± 0.6 | 17.9 ± 0.6 | loss of hydrogen chloride |

* * *

# C[C@]1(CO)CC[C@@H](F)OC1

| product | barrier (kcal/mol) | reaction energy (kcal/mol) | kind |
|---|---|---|---|
| CC1(C=O)CCCOC1.F | 59.8 ± 0.7 | 11.0 ± 0.7 | loss of hydrogen fluoride |
| CC(C)(CO)CCC(=O)F | 90.7 ± 2.1 | -10.1 ± 0.7 |  |
| CC(C=O)(CO)CCCF | 93.9 ± 0.7 | 11.4 ± 0.7 |  |
| C=O.C[C@@H]1CC[C@@H](F)OC1 | 94.0 ± 0.7 | 20.3 ± 0.7 | loss of formaldehyde |